Computed reactions, easiest found (gas phase, no zero-point energy; products apart; closed-shell steps only; machine-learned potential)

reaction, reaction energy, barrier (eV)
CC#CCCCCC>>C=C=CC.C=CCC  1.17 ± 0.01  2.63 ± 0.02
CC#CCCCCC>>CCCCC1C=C1C  0.89 ± 0.01  3.42 ± 0.01
CC#CCCCCC>>C=C=C(C)CCCC  0.07 ± 0.01  3.54 ± 0.09
CC#CCCCCC>>C#CC.C=CCCC  1.18 ± 0.01  4.92 ± 0.01